Easiest reactions found, calculated (electronic energies, gas phase; reactants and products apart; machine-learned potential, ±0.6 kcal/mol)

{
  "reactant": "C/C=N\\C#CBr.CN1NC=C1Cl",
  "reactions_kcal_mol": [
    {
      "product": "C[C@@H]1N=C=C(Br)[C@]2(Cl)[C@H]1NN2C",
      "barrier": 12.8,
      "reaction_energy": -34.2,
      "type": "[4+2] cycloaddition"
    },
    {
      "product": "C[C@@H]1N=C=C(Br)[C@@]2(Cl)[C@@H]1NN2C",
      "barrier": 25.4,
      "reaction_energy": -33.9,
      "type": "[4+2] cycloaddition"
    }
  ]
}

{
  "reactant": "C=NC1(NC)C=N1",
  "reactions_kcal_mol": [
    {
      "product": "CNC1=NCN=C1",
      "barrier": 7.3,
      "reaction_energy": -55.7,
      "type": "[1,3] shift of a group"
    },
    {
      "product": "C#N.CNC1=NC1",
      "barrier": 45.9,
      "reaction_energy": -4.3,
      "type": "loss of hydrogen cyanide"
    },
    {
      "product": "C#N.CNC1=CN1",
      "barrier": 58.9,
      "reaction_energy": 33.9,
      "type": "loss of hydrogen cyanide"
    }
  ]
}

{
  "reactant": "C#C[C@@H](NC)[C@@](C)([SiH3])Cl",
  "reactions_kcal_mol": [
    {
      "product": "C=C=CC(C)([SiH3])Cl.C=N",
      "barrier": 50.3,
      "reaction_energy": 16.3
    },
    {
      "product": "C#C/C(NC)=C(/C)[SiH3].Cl",
      "barrier": 53.3,
      "reaction_energy": 10.8,
      "type": "loss of hydrogen chloride"
    },
    {
      "product": "CNC1=CC[SiH2]C1(C)Cl",
      "barrier": 55.7,
      "reaction_energy": -44.3
    },
    {
      "product": "C=C1[SiH2][C@@](C)(Cl)[C@@H]1NC",
      "barrier": 56.5,
      "reaction_energy": -16.0
    },
    {
      "product": "C#CC(NC)C(C)=[SiH2].Cl",
      "barrier": 68.3,
      "reaction_energy": 38.6,
      "type": "loss of hydrogen chloride"
    }
  ]
}

{
  "reactant": "CC(CN)CO/N=C/O",
  "reactions_kcal_mol": [
    {
      "product": "CC(CN)CONC=O",
      "barrier": 40.8,
      "reaction_energy": -4.6,
      "type": "[1,3] hydrogen shift"
    },
    {
      "product": "CC(CN)CO.N#CO",
      "barrier": 62.1,
      "reaction_energy": -14.5
    },
    {
      "product": "C=C(C)CN.O=NCO",
      "barrier": 62.4,
      "reaction_energy": 32.6
    },
    {
      "product": "C=C(C)CO/N=C/O.N",
      "barrier": 73.5,
      "reaction_energy": 13.2,
      "type": "loss of ammonia"
    }
  ]
}